Lowest calculated barriers found (electronic energies, gas phase; products apart; closed-shell steps only)

Start: COCCCC(C)NO
→ COCCCC(C)=N.O: barrier 62.8 ± 0.6 kcal/mol, energy change -29.3 ± 0.6 kcal/mol  (loss of water)
→ COCCCNC(C)O: barrier 84.4 ± 0.7 kcal/mol, energy change -31.0 ± 0.6 kcal/mol
→ C.COCCC/C=N/O: barrier 88.2 ± 2.1 kcal/mol, energy change +6.6 ± 0.6 kcal/mol  (loss of methane)
→ C/C=N\O.CCCOC: barrier 88.9 ± 2.1 kcal/mol, energy change +8.4 ± 0.6 kcal/mol

---

Start: C=NC(C)/C(=N/O)NO
→ C=NC(C)C(=N)N=O.O: barrier 38.5 ± 0.7 kcal/mol, energy change -6.9 ± 2.1 kcal/mol  (loss of water)

---

Start: C=C=C1C[C@@H](C)[C@@H](CCN)O1
→ C=CC(=O)CC(C)/C=C/CN: barrier 53.9 ± 0.8 kcal/mol, energy change -14.6 ± 0.8 kcal/mol
→ C=C[C-]1CC(C)C(CCN)=[O+]1: barrier 74.8 ± 0.8 kcal/mol, energy change +22.1 ± 2.1 kcal/mol  ([1,4] hydrogen shift)
→ C=C[C@@]12C[C@@H](C)[C@@H](C[C@H]1N)O2: barrier 96.2 ± 0.8 kcal/mol, energy change -26.6 ± 0.8 kcal/mol
→ C=C=C1C[C@@H](C)[C@@H](C)O1.C=N: barrier 105.9 ± 0.8 kcal/mol, energy change +21.4 ± 0.8 kcal/mol

---

Start: COC1(C)O/C1=C(/C)O
→ CO/C(C)=C(/O)C(C)=O: barrier 11.0 ± 0.4 kcal/mol, energy change -30.9 ± 0.4 kcal/mol

---

Start: C[C@@]12CP[C@@H](C1)[C@]2(C)F
→ C=C1[C@@H]2C[C@@]1(C)CP2.F: barrier 58.9 ± 0.6 kcal/mol, energy change +20.9 ± 0.6 kcal/mol  (loss of hydrogen fluoride)

---

Start: BOC(=C=N)C1C=CC1
→ BOC(=C=N)/C=C/C=C: barrier 28.6 ± 0.6 kcal/mol, energy change -15.2 ± 0.6 kcal/mol  (ring opening)
→ BO[C@@]12C(=N)[C@H]3C[C@@H]1[C@H]32: barrier 34.1 ± 0.6 kcal/mol, energy change -1.7 ± 0.6 kcal/mol
→ BO/C(C#N)=C\CC=C: barrier 59.6 ± 0.6 kcal/mol, energy change -37.4 ± 0.7 kcal/mol
→ BO[C@@]1([C@@H]2C=CC2)C=N1: barrier 63.6 ± 0.6 kcal/mol, energy change +7.2 ± 0.6 kcal/mol
→ BO[C@@H]1C(=N)[C@H]2C=C[C@H]21: barrier 72.0 ± 0.8 kcal/mol, energy change -7.9 ± 0.6 kcal/mol
→ BOC1=C=N[C@@H]2CC[C@H]12: barrier 74.4 ± 0.6 kcal/mol, energy change +31.8 ± 2.1 kcal/mol